Computed activation energies (gas phase, no zero-point energy; relative to separate molecules; closed-shell steps only; ±3 kJ/mol)

O=[N+:1](/C=C\CO)[O-:2].[OH2:3]>>[O-][N+:1](/C=C\CO)([OH:2])[OH:3]
broken O3–H4; formed N1–O3, O2–H4
activation energy 228 kJ/mol

O=[N+:2](/[CH:1]=C\CO)[O-:3].[OH2:4]>>O=[N:2][OH:3].OC/C=[CH:1]\[OH:4]
broken C1–N2, O4–H5; formed C1–O4, O3–H5
activation energy 244 kJ/mol


N#CC/[CH:1]=[CH:2]/[N+](=O)[O-].[OH2:3]>>N#CC[CH:1]([CH2:2][N+](=O)[O-])[OH:3]
broken O3–H4; formed C1–O3, C2–H4
activation energy 190 kJ/mol

N#CC/C=[CH:1]/[N+:2]([O-])=[O:3].[OH2:4]>>N#CC/C=[CH:1]/[OH:4].O=[N:2][OH:3]
broken C1–N2, O4–H5; formed C1–O4, O3–H5
activation energy 246 kJ/mol


O=[N+:1](/C=C/CCO)[O-:2].[OH2:3]>>[O-][N+:1](/C=C/CCO)([OH:2])[OH:3]
broken O3–H4; formed N1–O3, O2–H4
activation energy 230 kJ/mol

O=[N+]([O-])/[CH:2]=[CH:1]/CCO.[OH2:3]>>O=[N+]([O-])[CH:2]([CH2:1]CCO)[OH:3]
broken O3–H4; formed C1–H4, C2–O3
activation energy 264 kJ/mol


N/C=[CH:1]\[N+:2]([O-])=[O:3].[OH2:4]>>N/C=[CH:1]\[OH:4].O=[N:2][OH:3]
broken C1–N2, O4–H5; formed C1–O4, O3–H5
activation energy 275 kJ/mol


CC#C/[CH:1]=[CH:2]/[N+](=O)[O-].[OH2:3]>>CC#C[CH:1]([CH2:2][N+](=O)[O-])[OH:3]
broken O3–H4; formed C1–O3, C2–H4
activation energy 218 kJ/mol

CC#C/C=C/[N+:1](=O)[O-:2].[OH2:3]>>CC#C/C=C/[N+:1]([O-])([OH:2])[OH:3]
broken O3–H4; formed N1–O3, O2–H4
activation energy 226 kJ/mol

CC#C/C=[CH:1]/[N+:2](=O)[O-:3].[OH2:4]>>CC#C/C=[CH:1]/[OH:4].O=[N:2][OH:3]
broken C1–N2, O4–H5; formed C1–O4, O3–H5
activation energy 231 kJ/mol


Brc1c[cH:1][c:3]([CH2+:4])c[cH:2]1>>Br[C+]1C=[CH:1][CH2:4][C:3]2=C[CH:2]12
broken C1–C3; formed C1–C4, C2–C3
activation energy 275 kJ/mol

Br[c:1]1ccc([CH2+:2])cc1>>Br[C:1]12C=C[C+](C=C1)[CH2:2]2
formed C1–C2
activation energy 312 kJ/mol

Brc1cc[c:3]([CH2+:4])[cH:2][cH:1]1>>Br[C+]1C=C[C@@:3]23[C@@H:1]1[C@@H:2]2[CH2:4]3
formed C1–C3, C2–C4
activation energy 351 kJ/mol